Computed reactions, easiest found (gas phase, no zero-point energy; reactants and products apart; closed-shell steps only; machine-learned potential)

product, reaction energy, barrier (kcal/mol)

CC(=N)C(=S)C(C)N(C)O
C=NC(C)C(=S)C(C)=N.O	-20.2 ± 0.7	62.7 ± 0.7
C/N=C(/C)C(=S)C(C)=N.O	-24.6 ± 0.7	64.7 ± 0.7
C=CN(C)O.CC(=N)C=S	25.3 ± 0.7	68.0 ± 2.1

C[C@H]1O[C@H](N)O[C@@]1(C)F
C[C@@H](OC=N)[C@@](C)(O)F	4.5 ± 0.6	41.4 ± 0.6
C=C1O[C@@H](N)O[C@@H]1C.F	21.7 ± 0.6	55.3 ± 0.7
C[C@@H](O)[C@](C)(F)OC=N	11.5 ± 0.6	56.0 ± 0.6
C[C@@H](N)[C@](C)(F)OC=O	-0.3 ± 0.6	73.6 ± 0.6
C=C[C@](C)(F)O[C@@H](N)O	16.4 ± 0.7	74.3 ± 0.6
C=C(F)[C@@H](C)O[C@H](N)O	21.1 ± 0.6	77.5 ± 0.6
CCC(C)(F)OC(N)=O	-20.1 ± 0.6	94.2 ± 0.6

CCC1NOC(=C=O)P1
CCC=N.O=C=P.[C-]#[O+]	-33.2 ± 0.6	17.3 ± 0.7
CCC1NOC=P1.[C-]#[O+]	-13.2 ± 0.6	51.5 ± 0.6
CCC(NO)P=C=C=O	6.3 ± 0.6	61.9 ± 0.6

C=C=C=NC=S.CN=C=CCCl
C=C=C1N=CS/C(=N\C)C1CCl	-64.8 ± 0.8	6.3 ± 0.8
C=C=C1N=CSC(CCl)/C1=N\C	-59.7 ± 0.8	17.1 ± 0.9
C=C=C=NCSC(/C=C/Cl)=N/C	-28.3 ± 0.8	29.5 ± 0.9
C=C=C/N=C\SC(Cl)C=C=NC	-27.6 ± 0.8	34.4 ± 2.2
C=C=C(CN=C=CCCl)/N=C\S	-32.5 ± 0.8	37.5 ± 0.9

C=C(/C=C\C)/C(=N/C)C(C)=S
C=N/C(C(C)=S)=C(C)/C=C\C	0.7 ± 0.8	68.6 ± 2.2
C=C[C@H]1C[C@@H]1/C(=N/C)C(C)=S	7.2 ± 0.8	71.3 ± 0.8

C[C@H](Br)[C@](C)(C=S)C(=O)F
C/C(=C\S)C(=O)F.C=CBr	21.3 ± 0.7	48.2 ± 0.7
C/C(C=S)=C(/O)F.C=CBr	31.5 ± 0.7	65.9 ± 0.7
C[C@@H](C=S)[C@@](C)(Br)C(=O)F	1.3 ± 0.7	67.1 ± 2.1
C[C@H](Br)[C@@](C)(F)C=S.[C-]#[O+]	14.3 ± 0.7	94.4 ± 0.7

C=C1CSC[C@]12C[C@H]2C
C/C=C/C1=C(C)CSC1	-15.1 ± 0.7	59.1 ± 2.1
C=C(C)[C@]1(C=S)C[C@H]1C	13.0 ± 0.6	72.4 ± 2.1

C=C1OC1CF.CCPC(C)=O
C=C(O)PCC.C=C1OC1CF	12.8 ± 0.8	71.5 ± 0.8